Calculated reactions, lowest barriers found (gas phase, no zero-point energy; reactants and products apart; closed-shell steps only; ±0.6 kcal/mol)

reaction, barrier, reaction energy (kcal/mol)
C[C@@H]1OC[C@H]1N(C)C -> C=CC(CO)N(C)C | 63.7 | -3.8
C[C@@H]1OC[C@H]1N(C)C -> C[C@H]([C@@H]1CO1)N(C)C | 65.4 | 6.4
C[C@@H]1OC[C@H]1N(C)C -> C=CN(C)C.CC=O | 67.3 | 1.7
C[C@@H]1OC[C@H]1N(C)C -> C/C=C/N(C)C.C=O | 68.8 | 9.4
C[C@@H]1OC[C@H]1N(C)C -> C[C-]1OCC1[NH+](C)C | 74.9 | 72.7
C[C@@H]1OC[C@H]1N(C)C -> CC1[OH+]C[C-]1N(C)C | 88.3 | 86.7
BOCC=N.CC1(Cl)CN1N -> BOC[C@@H](N)NN1C[C@]1(C)Cl | 46.0 | -19.1